Calculated reactions, lowest barriers found (gas phase, electronic energies; relative to separate molecules; closed-shell steps only)

reaction, reaction energy, barrier (kcal/mol)
C/C(O)=C/P.C=C1CCPC1>>C[C@@]1([C@@](C)(O)C=P)CCPC1  -15.8 ± 0.8  36.4 ± 2.1
C/C(O)=C/P.C=C1CCPC1>>CC(O)(CP)CC1=CPCC1  -18.0 ± 0.8  41.3 ± 0.8
C/C(O)=C/P.C=C1CCPC1>>C=C(O)[C@@H](P)[C@]1(C)CCPC1  -15.7 ± 0.8  42.8 ± 0.8
F/C=C(/F)C1CC1>>C/C=C/C(F)=C\F  -10.1 ± 0.5  61.2 ± 2.1
F/C=C(/F)C1CC1>>C=C/C=C(/F)CF  -10.1 ± 0.5  62.9 ± 2.1
CC#C/C(S)=C(/CSC)OC>>CSCc1c([S-])cc(C)[o+]1C  19.8 ± 0.8  74.6 ± 0.8